Computed reactions, easiest found (gas phase, electronic energies; products apart; closed-shell steps only; machine-learned potential)

{"reactant": "COCSCC(C)(C)C", "reactions_kcal_mol": [{"product": "C=C(C)C.COCSC", "barrier": 87.0, "reaction_energy": 23.2, "error": 2.1}, {"product": "C.CC(C)(C)CSC=O", "barrier": 89.7, "reaction_energy": -8.3, "error": 2.1, "type": "loss of methane"}]}

{"reactant": "CSCc1ccc(N)cc1", "reactions_kcal_mol": [{"product": "C=C1C=CC(N)=CC1.C=S", "barrier": 61.8, "reaction_energy": 58.1, "error": 0.7}, {"product": "CSCC1=CCC(=N)C=C1", "barrier": 80.4, "reaction_energy": 26.2, "error": 0.7, "type": "hydrogen shift"}, {"product": "NC1=CC2CSCC2=CC1", "barrier": 86.0, "reaction_energy": 15.2, "error": 2.1}, {"product": "CSCC1=CCC(N)=C=C1", "barrier": 104.8, "reaction_energy": 70.6, "error": 0.8}]}

{"reactant": "C=C(C)CSC", "reactions_kcal_mol": [{"product": "C=C(C)C.C=S", "barrier": 43.4, "reaction_energy": 26.2, "error": 0.4}, {"product": "CSC1(C)CC1", "barrier": 76.2, "reaction_energy": 7.2, "error": 2.1}, {"product": "CSC=C(C)C", "barrier": 77.9, "reaction_energy": -1.5, "error": 0.4, "type": "[1,3] hydrogen shift"}, {"product": "CC/C(C)=C\\S", "barrier": 80.8, "reaction_energy": -1.7, "error": 0.4}, {"product": "CC1(C)CSC1", "barrier": 85.4, "reaction_energy": -3.0, "error": 2.0}]}

{"reactant": "CS(=O)(=O)CSCC(F)F", "reactions_kcal_mol": [{"product": "CS(=O)(O)=CSCC(F)F", "barrier": 61.6, "reaction_energy": 40.0, "error": 0.7, "type": "[1,3] hydrogen shift"}, {"product": "C=S(=O)(O)CSCC(F)F", "barrier": 63.5, "reaction_energy": 46.1, "error": 0.7, "type": "[1,3] hydrogen shift"}, {"product": "CS(=O)(=O)CS/C=C\\F.F", "barrier": 70.0, "reaction_energy": 23.8, "error": 0.7, "type": "loss of hydrogen fluoride"}, {"product": "CS1(=O)(O)CSC1C(F)F", "barrier": 73.9, "reaction_energy": 66.9, "error": 0.7}, {"product": "CS(=O)(C[S-])=[O+]CC(F)F", "barrier": 89.4, "reaction_energy": 53.9, "error": 0.7, "type": "[1,4] shift of a group"}, {"product": "CCS(=O)(=O)SCC(F)F", "barrier": 96.7, "reaction_energy": -3.7, "error": 0.8}]}